Calculated reaction path (gas phase, no zero-point energy; from a machine-learned potential, ±0.7 kcal/mol)

CCC(=O)C1=C=CCC=N1 → C#C/C(=N\C=C)C(=O)CC (ring opening)

Start (Å)
C 1.776 -2.895 0.339
C 1.129 -1.657 -0.253
C 0.849 -0.600 0.784
O 1.083 -0.758 1.965
C 0.253 0.676 0.313
C -0.205 1.665 1.083
C -1.132 2.577 0.805
C -2.036 2.096 -0.289
C -1.140 1.406 -1.337
N -0.035 0.809 -1.103
H 1.141 -3.337 1.103
H 1.954 -3.638 -0.436
H 2.725 -2.649 0.808
H 1.745 -1.202 -1.031
H 0.185 -1.894 -0.751
H -1.073 3.621 1.079
H -2.784 1.358 0.017
H -2.575 2.924 -0.746
H -1.498 1.402 -2.362

Saddle point (Å), 26 kcal/mol above the start
C 2.394 -2.560 0.130
C 1.391 -1.538 -0.372
C 0.888 -0.640 0.730
O 1.277 -0.714 1.875
C -0.159 0.371 0.379
C -0.704 1.256 1.361
C -1.585 2.161 1.213
C -2.097 2.293 -0.629
C -1.786 1.032 -1.145
N -0.676 0.343 -0.832
H 1.949 -3.196 0.892
H 2.737 -3.189 -0.689
H 3.258 -2.072 0.580
H 1.818 -0.899 -1.148
H 0.527 -2.012 -0.840
H -1.909 3.068 1.687
H -3.093 2.666 -0.842
H -1.339 3.068 -0.665
H -2.523 0.466 -1.700

Product (Å), -6 kcal/mol from the start
C 2.449 -2.341 0.225
C 1.319 -1.488 -0.319
C 0.748 -0.564 0.724
O 1.178 -0.484 1.852
C -0.422 0.306 0.308
C -0.932 1.206 1.305
C -1.335 1.935 2.178
C -1.930 2.277 -1.420
C -1.925 0.944 -1.378
N -0.876 0.158 -0.880
H 2.100 -2.980 1.034
H 2.856 -2.972 -0.562
H 3.250 -1.721 0.623
H 1.643 -0.873 -1.160
H 0.503 -2.094 -0.715
H -1.698 2.580 2.940
H -2.733 2.797 -1.917
H -1.124 2.859 -0.997
H -2.703 0.362 -1.855

Bond lengths, start to saddle to product (Å; atoms in order): C7–C8 1.50, 1.92, 3.66


CC[C@](C)(O)[C@@H]1NO[C@H]1N → CC[C@](C)(O)[C@@H](C=N)NO

Start (Å)
C -0.408 2.269 0.345
C 0.753 1.576 -0.353
C 0.477 0.174 -0.881
C 1.706 -0.345 -1.622
O -0.621 0.267 -1.780
C 0.123 -0.831 0.211
N -0.320 -2.120 -0.396
O -1.505 -2.140 0.486
C -1.233 -0.768 0.911
N -1.221 -0.550 2.307
H -0.146 3.305 0.557
H -0.656 1.791 1.290
H -1.292 2.269 -0.290
H 1.064 2.171 -1.214
H 1.615 1.522 0.317
H 1.522 -1.349 -2.008
H 1.923 0.310 -2.463
H 2.577 -0.377 -0.966
H -0.852 -0.642 -2.010
H 0.944 -0.938 0.924
H 0.250 -2.896 -0.068
H -1.945 -0.095 0.439
H -2.152 -0.543 2.697
H -0.671 -1.250 2.787

Saddle point (Å), 45 kcal/mol above the start
C -0.356 2.422 0.222
C 0.766 1.609 -0.412
C 0.442 0.177 -0.829
C 1.651 -0.400 -1.561
O -0.680 0.219 -1.699
C 0.073 -0.760 0.328
N -0.252 -2.111 -0.258
O -1.270 -2.649 0.503
C -1.178 -0.419 1.041
N -1.356 -0.818 2.285
H -0.057 3.467 0.295
H -0.592 2.085 1.231
H -1.259 2.372 -0.385
H 1.094 2.119 -1.320
H 1.630 1.578 0.255
H 1.440 -1.406 -1.920
H 1.880 0.228 -2.420
H 2.526 -0.432 -0.910
H -0.916 -0.711 -1.837
H 0.885 -0.830 1.059
H 0.552 -2.743 -0.211
H -1.910 0.237 0.596
H -2.279 -0.716 2.677
H -0.903 -1.708 2.491

Product (Å), 2 kcal/mol from the start
C -0.346 2.459 0.248
C 0.782 1.572 -0.265
C 0.400 0.176 -0.762
C 1.608 -0.418 -1.487
O -0.676 0.333 -1.677
C -0.041 -0.778 0.372
N -0.369 -2.061 -0.269
O -1.011 -2.944 0.646
C -1.266 -0.326 1.112
N -1.242 -0.271 2.383
H 0.003 3.488 0.312
H -0.687 2.167 1.238
H -1.193 2.432 -0.436
H 1.252 2.071 -1.113
H 1.557 1.459 0.497
H 1.355 -1.351 -1.989
H 1.941 0.281 -2.251
H 2.434 -0.598 -0.797
H -1.005 -0.555 -1.859
H 0.765 -0.875 1.109
H 0.496 -2.525 -0.525
H -2.140 -0.087 0.506
H -2.143 0.034 2.743
H -0.539 -2.871 1.487

Changing bonds at start, saddle and product (Å; atoms numbered as listed): O8–C9 1.46, 2.30, 2.67; N10–H24 1.01, 1.02, 2.84; O8–H24 2.60, 2.23, 0.97